Computed reactions, easiest found (gas phase, electronic energies; relative to separate molecules; from a machine-learned potential)

Reactant: C/C=C/CO.c1ccncc1
Product: C[C@H]1[C@@H]2C=C[C@@H](N=C2)[C@@H]1CO
Barrier: 130 ± 3 kJ/mol
Reaction energy: -21 ± 3 kJ/mol

Reactant: C/C=C/CO.c1ccncc1
Product: C[C@H]1[C@H](CO)[C@@H]2C=C[C@H]1N=C2
Barrier: 131 ± 3 kJ/mol
Reaction energy: -21 ± 3 kJ/mol

Reactant: C/C=C/CO.c1ccncc1
Product: C[C@H](/C=C/O)[C@@H]1C=CN=CC1
Barrier: 215 ± 3 kJ/mol
Reaction energy: 29 ± 3 kJ/mol

Reactant: C/C=C/CO.c1ccncc1
Product: C[C@H](/C=C/O)[C@@H]1CC=CC=N1
Barrier: 216 ± 3 kJ/mol
Reaction energy: 23 ± 3 kJ/mol

Reactant: C/C=C/CO.c1ccncc1
Product: C[C@H](/C=C\O)[C@H]1C=CN=CC1
Barrier: 216 ± 3 kJ/mol
Reaction energy: 27 ± 3 kJ/mol

Reactant: C/C=C/CO.c1ccncc1
Product: C/C=C/COC1CC=CC=N1
Barrier: 270 ± 3 kJ/mol
Reaction energy: 58 ± 3 kJ/mol

Reactant: C/C=C\Br.c1cc[nH]c1
Product: C[C@H]1[C@@H](Br)[C@H]2C=C[C@@H]1N2
Barrier: 124 ± 3 kJ/mol
Reaction energy: -21 ± 3 kJ/mol

Reactant: C/C=C\Br.c1cc[nH]c1
Product: C=C[C@H](Br)[C@@H]1C=CNC1
Barrier: 204 ± 3 kJ/mol
Reaction energy: 7 ± 3 kJ/mol

Reactant: C/C=C\Br.c1cc[nH]c1
Product: C=C[C@H](Br)[C@H]1C=CNC1
Barrier: 206 ± 3 kJ/mol
Reaction energy: 3 ± 3 kJ/mol

Reactant: C/C=C\Br.c1cc[nH]c1
Product: C[C@H](CBr)[C@@H]1C=CN=C1
Barrier: 210 ± 3 kJ/mol
Reaction energy: -33 ± 3 kJ/mol

Reactant: C/C=C\Br.c1cc[nH]c1
Product: CC[C@H](Br)[C@H]1C=CN=C1
Barrier: 215 ± 3 kJ/mol
Reaction energy: -34 ± 3 kJ/mol

Reactant: C/C=C\Br.c1cc[nH]c1
Product: CC[C@H](Br)[C@@H]1C=CN=C1
Barrier: 221 ± 3 kJ/mol
Reaction energy: -34 ± 3 kJ/mol

Reactant: C/C=C\Br.c1cc[nH]c1
Product: C/C=C(\Br)C1C=CCN1
Barrier: 230 ± 3 kJ/mol
Reaction energy: 10 ± 3 kJ/mol

Reactant: CCC1C=C1C=C=NC
Product: CC[C@H]1/C(=C/C#N)[C@@H]1C
Barrier: 210 ± 9 kJ/mol
Reaction energy: -185 ± 3 kJ/mol

Reactant: CCC1C=C1C=C=NC
Product: CCC1=CC/1=C/C=N\C
Barrier: 239 ± 3 kJ/mol
Reaction energy: -27 ± 3 kJ/mol

Reactant: CCC1C=C1C=C=NC
Product: CCC1C/C1=C\C1=NC1
Barrier: 270 ± 3 kJ/mol
Reaction energy: -16 ± 3 kJ/mol

Reactant: CCC1C=C1C=C=NC
Product: C/N=C/[C@H]1CC[C@@H]2C=C21
Barrier: 277 ± 9 kJ/mol
Reaction energy: -7 ± 3 kJ/mol

Reactant: CCC1C=C1C=C=NC
Product: CC/C(C=C1C=C1)=N\C
Barrier: 333 ± 3 kJ/mol
Reaction energy: -7 ± 3 kJ/mol

Reactant: CC(=O)/C=C/C=C\N
Product: CC(=O)C/C=C\C=N
Barrier: 123 ± 2 kJ/mol
Reaction energy: 25 ± 2 kJ/mol

Reactant: CC(=O)/C=C/C=C\N
Product: C=C([O-])C/C=C\C=[NH2+]
Barrier: 324 ± 3 kJ/mol
Reaction energy: 238 ± 9 kJ/mol

Reactant: CC(=O)/C=C/C=C\N
Product: N/C=C\C1CC(=O)C1
Barrier: 331 ± 2 kJ/mol
Reaction energy: 53 ± 2 kJ/mol